Ring closure (ring of 4), calculated (gas phase, electronic energies; machine-learned potential, ±0.6 kcal/mol)

barrier, reaction energy in kcal/mol
FC(=S)N=C=CS | FC1=N/C(=C\S)S1 | 18.9 | -9.5
C=[O+]Cc1cccs1 | C1=CC2(COC2)[S+]=C1 | 24.4 | +10.0
CC(C)=N/C(F)=C/O | CC1(C)N=C(F)C1O | 35.7 | +3.3
C/C(N)=N\C(C)=C(/C)N | CC1=N[C@@](C)(N)[C@]1(C)N | 36.3 | +12.4
C=C(CC)C(=C)SCN | CCC1=C(SCN)CC1 | 44.2 | +4.8
C=C(F)C1=CNC1 | FC1=C2CNC2C1 | 54.2 | +34.4